Isomers, calculated energies in kJ/mol (electronic energies, gas phase; best shapes found; machine-learned potential)

C=C(B(N)N)C(C)=N < CCC(=C=N)B(N)N < CC1=C(B(N)N)CN1 < CC1(B(N)N)CC1=N
0, 25 ± 2, 69 ± 2, 92 ± 2

---

COC(S)=C=C(C)C < COC#CC(C)(C)S < COC#CC(C)CS < COC1=C(C(C)C)S1 < CO[C]C(S)=C(C)C
0, 48 ± 2, 51 ± 2, 66 ± 2, 135 ± 2

---

CC(C)=C=NN < C=C(C)[C]NN < CC1=C(NN)C1 < CC1C/C1=[NH+]/[NH-]
0, 98 ± 2, 112 ± 2, 133 ± 3

---

CC1CCP(F)O1 < C/C=C/CP(O)F < C=CCCP(O)F < CC(O)C/C=P\F < C[C@H]1C[C@@H](F)PO1
0, 51 ± 2, 60 ± 2, 159 ± 2, 173 ± 2

---

O=C=NC(=O)CP(F)F < O=C=NP(F)CC(=O)F < O=C=NC1(F)CP(F)O1 < N#COP(F)CC(=O)F
0, 26 ± 3, 87 ± 3, 129 ± 3

---

CC1C(=O)C=C1C=O < CC1C(=O)CC1=C=O < CCC(=C=O)C=C=O < C/C=C(\O)C=C=C=O < CC1C(=C=O)C=C1O < C=C/C(O)=C\C#CO < CC1=C(O)[C@H]2C(=O)[C@@H]12 < CC(=O)C1=CC(O)=C1 < CC1=C(O)C=C1C=O
0, 6 ± 2, 7 ± 2, 43 ± 2, 69 ± 2, 132 ± 2, 145 ± 2, 163 ± 2, 172 ± 2

---

CC(=S)/C(Br)=C/N < CC(N)C(Br)=C=S < N[C@H]1C[C@@]1(Br)C=S < CC(N)C1=C(Br)S1
0, 76 ± 2, 99 ± 2, 191 ± 2

---

C=Cc1ncc(CN)[nH]1 < C/C=C1/N=CC(CN)=N1 < C/C=c1/nc/c(=C\N)[nH]1
0, 43 ± 3, 69 ± 3

---

C[C+](CCF)Cc1ccccc1 < C[C+](CF)CCc1ccccc1 < CC([CH+]CF)Cc1ccccc1 < CC(C[CH+]F)Cc1ccccc1 < C=C1C=CC=CC1[C+](C)CCF
0, 31 ± 4, 72 ± 4, 83 ± 4, 127 ± 4

---

C=NCN1CN(C=O)CC1C < C[C@H]1C=N[C@@H]2OCN1CN2C < C=NCN1COC=NCC1C
0, 35 ± 3, 67 ± 3